Calculated reactions, lowest barriers found (gas phase, no zero-point energy; reactants and products apart; closed-shell steps only)

C/N=N\CCS.C=CN(C)N=C

| product | barrier (kcal/mol) | reaction energy (kcal/mol) |
|---|---|---|
| C=NN(C)CCN(C)/N=C/CS | 42.1 ± 0.8 | -24.8 ± 0.8 |
| C=CN(C)N(C)N(CCS)N=C | 42.5 ± 0.8 | -0.8 ± 0.8 |

* * *

C=C(N)SC=C=O

| product | barrier (kcal/mol) | reaction energy (kcal/mol) |
|---|---|---|
| C#COCC(N)=S | 49.8 ± 0.6 | 23.7 ± 0.5 |
| C=C1NC(=O)CS1 | 49.9 ± 0.5 | -36.1 ± 0.5 |
| CC(=N)SC=C=O | 58.5 ± 0.5 | -9.4 ± 0.5 |
| C=C=N.O=C=CS | 64.4 ± 0.5 | 28.7 ± 0.5 |
| C=C=N.O=CC=S | 66.4 ± 0.5 | 30.3 ± 0.5 |

* * *

C=C1OC(F)O1.CC1=CC(C)C1

| product | barrier (kcal/mol) | reaction energy (kcal/mol) |
|---|---|---|
| CC1=C[C@@H](C)[C@@H]1[C@]1(C)O[C@H](F)O1 | 38.4 ± 0.8 | -32.7 ± 0.8 |
| C=C1C[C@@H](C)[C@@H]1[C@]1(C)O[C@@H](F)O1 | 42.1 ± 0.9 | -32.7 ± 0.8 |
| CC1=C[C@@](C)(C[C@H]2O[C@H](F)O2)C1 | 42.5 ± 0.9 | -26.1 ± 0.8 |

* * *

CC1=C(O)C(P)=C(N)C1

| product | barrier (kcal/mol) | reaction energy (kcal/mol) |
|---|---|---|
| CC1=CC(N)C(P)=C1O | 36.4 ± 0.6 | 4.8 ± 0.6 |
| CC1C=C(N)C(P)=C1O | 37.4 ± 0.6 | 1.0 ± 0.6 |
| C[C@@]12C[C@]1(N)[C@@H](P)C2=O | 73.5 ± 0.6 | 23.5 ± 0.6 |
| C[C@@]12C[C@]1(N)[C@H](P)C2=O | 74.7 ± 0.6 | 24.4 ± 0.6 |
| CC1CC(=N)C(P)=C1O | 82.0 ± 0.7 | -6.7 ± 0.6 |
| CC1CC(=[NH2+])C([PH-])=C1O | 82.2 ± 0.6 | 13.2 ± 0.6 |

* * *

C=C(CCOC(C)C)OCC

| product | barrier (kcal/mol) | reaction energy (kcal/mol) |
|---|---|---|
| C=C.CC(=O)CCOC(C)C | 51.1 ± 0.5 | 7.0 ± 0.5 |
| C=C(CCO)OCC.C=CC | 75.4 ± 0.4 | 20.1 ± 0.4 |
| CCCC(=O)CCOC(C)C | 77.6 ± 0.4 | -18.2 ± 0.4 |
| C=C=CCOC(C)C.CCO | 85.4 ± 0.4 | 34.9 ± 0.5 |
| C=C(C)CCOC(C)C.C=O | 130.2 ± 0.5 | 17.5 ± 0.4 |

* * *

C/C=C\CC(=N)C(N)(N)O

| product | barrier (kcal/mol) | reaction energy (kcal/mol) |
|---|---|---|
| C/C=C\CC(=N)C(N)=O.N | 40.9 ± 0.7 | -5.4 ± 0.7 |
| C/C=C\CC(=N)C(=N)O.N | 55.8 ± 0.7 | 9.0 ± 0.7 |

* * *

C=C(CC)C(C)N(C=S)CN

| product | barrier (kcal/mol) | reaction energy (kcal/mol) |
|---|---|---|
| C=C(CC)C(C)/N=C/S.C=N | 39.8 ± 0.8 | 32.8 ± 0.8 |
| C/C=C(\C)CC.N/C=N/C=S | 57.9 ± 0.8 | 13.5 ± 0.8 |
| CC[C@@]1(C)NCN(C=S)[C@H]1C | 60.3 ± 0.8 | -14.0 ± 0.8 |
| CC[C@@]1(C)NCN(C=S)[C@@H]1C | 60.7 ± 0.8 | -14.2 ± 0.8 |
| C=C(CC)[C@@H](C)N1CN[C@H]1S | 62.6 ± 0.8 | 29.9 ± 0.8 |
| C=C(CC)/C(C)=N\CN.C=S | 76.0 ± 0.8 | 36.9 ± 0.8 |
| CC[C@@H]1CNCN(C=S)[C@@H]1C | 84.7 ± 2.2 | -13.2 ± 0.8 |

* * *

C=C=C1N=CCC1C

| product | barrier (kcal/mol) | reaction energy (kcal/mol) |
|---|---|---|
| C=CC1=NC=CC1C | 71.1 ± 0.6 | -15.6 ± 0.6 |
| C=C1CC2CCN=C12 | 76.2 ± 2.1 | 6.2 ± 0.6 |
| C#C[C-]1[NH+]=CCC1C | 86.5 ± 0.6 | 32.1 ± 0.6 |
| C#CC1=NCCC1C | 86.7 ± 0.6 | 1.1 ± 0.6 |

* * *

C[C@@H](C=S)[Si@](C)(N)Cl

| product | barrier (kcal/mol) | reaction energy (kcal/mol) |
|---|---|---|
| C/C(=C/S)[Si](C)(N)Cl | 57.1 ± 0.6 | 2.5 ± 0.6 |
| C=CC=S.C[SiH](N)Cl | 66.3 ± 0.6 | 32.5 ± 0.6 |
| C=[Si](N)C(C)C=S.Cl | 82.1 ± 0.6 | 82.4 ± 0.6 |
| CCC=S.C[Si](=N)Cl | 87.1 ± 0.6 | 55.3 ± 0.6 |

* * *

S[SiH2]C1CCO1

| product | barrier (kcal/mol) | reaction energy (kcal/mol) |
|---|---|---|
| SC1CCO[SiH2]1 | 38.7 ± 0.5 | -33.2 ± 0.4 |
| S[SiH]1CCCO1 | 48.3 ± 0.4 | -62.2 ± 0.4 |
| OCC/C=[SiH]/S | 56.6 ± 0.4 | 6.0 ± 0.4 |
| C=C[SiH2]S.C=O | 58.5 ± 2.0 | 6.7 ± 0.4 |
| C=C.O=C[SiH2]S | 60.3 ± 2.0 | 12.7 ± 0.4 |
| C1COC1.[SiH2]=S | 61.0 ± 0.4 | 25.9 ± 0.4 |
| OC/C=C/[SiH2]S | 89.0 ± 0.4 | -13.6 ± 0.4 |

* * *

CS[C@@H]1CC[C@@H]1S

| product | barrier (kcal/mol) | reaction energy (kcal/mol) |
|---|---|---|
| CSCCCC=S | 64.5 ± 0.5 | -2.0 ± 0.5 |
| C=C.CS/C=C\S | 65.1 ± 2.1 | 22.5 ± 0.5 |
| CCC(C=S)SC | 70.5 ± 0.5 | -5.6 ± 0.5 |
| CSC1C=CC1.S | 76.9 ± 0.6 | 26.7 ± 0.5 |
| CSC1(S)CCC1 | 88.3 ± 0.5 | 0.1 ± 0.5 |

* * *

CP1CCC=N1.NC1CCSS1

| product | barrier (kcal/mol) | reaction energy (kcal/mol) |
|---|---|---|
| C.N[C@@H]1SSC[C@H]1P1CCC=N1 | 99.2 ± 0.8 | -1.9 ± 0.8 |